Lowest calculated barriers found (gas phase, no zero-point energy; reactants and products apart; closed-shell steps only; from a machine-learned potential)

Reactions of O=C(CCO)c1ccc(Cl)cc1

| product | barrier (kcal/mol) | reaction energy (kcal/mol) |
|---|---|---|
| C=C(O)c1ccc(Cl)cc1.C=O | 40.3 ± 0.8 | 32.5 ± 0.8 |
| O=C1CCO[C@@H]2C=C(Cl)C=C[C@@H]12 | 78.6 ± 0.8 | 26.6 ± 0.8 |
| C=O.CC(=O)c1ccc(Cl)cc1 | 94.8 ± 0.8 | 20.3 ± 0.8 |

Reactions of C=C1CSC2C(=O)N12

| product | barrier (kcal/mol) | reaction energy (kcal/mol) |
|---|---|---|
| C=C1CSC=N1.[C-]#[O+] | 21.1 ± 0.6 | -26.9 ± 0.6 |
| C=C1COC(C=S)=N1 | 63.3 ± 2.1 | -16.8 ± 0.6 |

Reactions of C=CC(=C)OC.C=CCCC=O

| product | barrier (kcal/mol) | reaction energy (kcal/mol) |
|---|---|---|
| C=C(OC)C(C)C/C=C/CC=O | 39.1 ± 0.5 | -23.8 ± 0.5 |
| C=CC/C=C\OCC(C=C)OC | 53.5 ± 0.5 | 4.0 ± 0.5 |

Reactions of CC(=O)c1cccs1

| product | barrier (kcal/mol) | reaction energy (kcal/mol) |
|---|---|---|
| C=C(O)c1cccs1 | 67.4 ± 0.6 | 13.8 ± 0.6 |
| C=C([O-])C1=[S+]C=CC1 | 83.3 ± 0.6 | 61.2 ± 2.1 |
| C=C=O.c1ccsc1 | 83.8 ± 0.6 | 32.1 ± 0.6 |
| O=C1CC12C=CCS2 | 98.4 ± 0.6 | 52.0 ± 0.6 |
| CC(=O)C=C=CC=S | 105.7 ± 0.6 | 50.3 ± 0.6 |
| C=C=CC(=S)C(C)=O | 115.4 ± 0.6 | 50.8 ± 0.6 |

Reactions of CC1(N)CSNC(=O)SC1=O

| product | barrier (kcal/mol) | reaction energy (kcal/mol) |
|---|---|---|
| CC(N)(CSN=C=O)C(=O)S | 46.9 ± 0.8 | 6.2 ± 0.8 |
| CC1(N)CSN=C(O)SC1=O | 47.6 ± 0.8 | 13.6 ± 0.8 |
| C[C@@]12CSN[C@@](O)(N1)SC2=O | 49.3 ± 0.8 | -2.5 ± 0.8 |
| CC(N)(C=S)C(=O)SC(=N)O | 65.0 ± 0.8 | 15.4 ± 0.8 |
| CC(N)(C=S)C(=O)SC(N)=O | 69.7 ± 0.8 | -3.7 ± 0.8 |

Reactions of C1NNCON1.SC1=CCSC1

| product | barrier (kcal/mol) | reaction energy (kcal/mol) |
|---|---|---|
| S[C@@H]1CSC[C@H]1N1CONCN1 | 50.9 ± 0.9 | -16.0 ± 0.8 |
| SC1(N2CNOCN2)CCSC1 | 55.8 ± 0.8 | -15.6 ± 0.9 |
| SC1(N2CONCN2)CCSC1 | 61.6 ± 0.8 | -15.3 ± 0.9 |

Reactions of O=C(CC1CC1)C(F)(F)F

| product | barrier (kcal/mol) | reaction energy (kcal/mol) |
|---|---|---|
| C=CCCC(=O)C(F)(F)F | 62.4 ± 0.7 | -5.9 ± 0.7 |
| C1=CC1.C=C(O)C(F)(F)F | 74.3 ± 0.7 | 59.0 ± 0.7 |
| CC/C=C/C(=O)C(F)(F)F | 74.4 ± 0.7 | -9.5 ± 0.7 |
| O/C(=C\C1CC1)C(F)(F)F | 76.1 ± 0.7 | 5.1 ± 0.7 |
| C=C1CC1.O=CC(F)(F)F | 85.8 ± 0.7 | 42.1 ± 0.7 |
| FC(F)F.O=C=CC1CC1 | 91.9 ± 0.7 | 23.1 ± 0.7 |

Reactions of CC(=O)F.FB(F)F

| product | barrier (kcal/mol) | reaction energy (kcal/mol) |
|---|---|---|
| CC(F)(F)OB(F)F | 21.8 ± 0.6 | 2.7 ± 0.6 |
| F.O=C(F)CB(F)F | 63.7 ± 0.6 | 32.6 ± 0.6 |

Reactions of C=C(CF)C(=O)NC

| product | barrier (kcal/mol) | reaction energy (kcal/mol) |
|---|---|---|
| C=C(CF)/C(O)=N\C | 46.9 ± 0.6 | 15.8 ± 0.6 |
| CN1C(=O)C1(C)CF | 75.1 ± 0.6 | 31.0 ± 0.6 |
| C=CCF.CN=C=O | 81.3 ± 0.6 | 21.2 ± 0.6 |

Reactions of CC#C/C=C(\C=N\C)C(O)O

| product | barrier (kcal/mol) | reaction energy (kcal/mol) |
|---|---|---|
| CC1=C=CC(C(O)O)=CN1C | 29.0 ± 0.8 | 4.6 ± 0.8 |
| CC#C/C=C(C=O)\C=N\C.O | 46.6 ± 0.8 | 12.4 ± 0.8 |
| CC=C=C[C@@]1(/C=N/C)O[C@H]1O | 82.4 ± 0.9 | 22.1 ± 0.8 |
| C=C=C=CC(/C=N/C)C(O)O | 82.5 ± 0.8 | 18.5 ± 0.8 |
| CC#C/C=C\C=N\C.O=CO | 84.7 ± 0.8 | 5.8 ± 0.8 |

Reactions of CC(=O)F

| product | barrier (kcal/mol) | reaction energy (kcal/mol) |
|---|---|---|
| C=C=O.F | 61.8 ± 0.3 | 31.7 ± 0.3 |
| C=C(O)F | 79.3 ± 0.3 | 25.1 ± 0.3 |
| CF.[C-]#[O+] | 99.4 ± 0.3 | 24.0 ± 0.3 |
| FC1CO1 | 100.3 ± 2.0 | 41.1 ± 0.3 |
| O=CCF | 107.5 ± 0.3 | 25.7 ± 0.3 |

Reactions of NN1C=CC1Br.OBCO

| product | barrier (kcal/mol) | reaction energy (kcal/mol) |
|---|---|---|
| NN1C[C@@H](B(O)CO)[C@@H]1Br | 12.3 ± 0.7 | -41.0 ± 0.7 |